[R]CC(=O)Cl with phosphaethene: computed barriers against R (electronic energies, gas phase; relative to separate molecules; lowest routes found; ±0.5 kcal/mol)

R = dimethylphosphino: C=P.CP(C)CC(=O)Cl → CP(C)CC(=O)PCCl

barrier, reaction energy (kcal/mol)
- fluoro  31.6  -19.0
- methyl  32.0  -16.2
- allyl  33.6  -16.7
- H  34.4  -17.4
- dimethylphosphino  34.6  -16.8
- methoxy  35.6  -17.2